Calculated reaction energies (electronic energies, gas phase; reactants and products apart; ±3 kJ/mol)

**C#CC(O)(CO)NCC**

| product | reaction energy (kJ/mol) | kind |
|---|---|---|
| C#CC(=O)CO.CCN | 52 |  |
| C=C=C(O)NCC.C=O | 83 | loss of formaldehyde |
| C#C/C(CO)=N/CC.O | 64 | loss of water |
| C=C1OC1(CO)NCC | -1 |  |
| CCNC1(O)C=COC1 | -102 |  |

* * *

**C#C/C(C)=C/Cl.CC#CN(C)N**

| product | reaction energy (kJ/mol) | kind |
|---|---|---|
| CC1=C=CC(N(C)N)=C(C)C1Cl | -141 | [4+2] cycloaddition |
| C=C=C(C(=C)/C(C)=C/Cl)N(C)N | -178 | addition |

* * *

**C=C=C(P)NC12CCC1=CN2**

| product | reaction energy (kJ/mol) | kind |
|---|---|---|
| C=C=C(P)NC1=C(C=N)CC1 | -180 | ring opening |